Isomers, calculated energies in kcal/mol (gas phase, electronic energies; best shapes found; from a machine-learned potential, ±0.8 kcal/mol)

isomer,energy
C[C@]12C=C(N)C[C@](C)(F)[C@H]1S2,0.0
C[C@H]1CC(=N)C[C@](C)(F)C1=S,4.2
C[C@H]1C=C(N)C[C@](C)(F)C1=S,6.5
C[C@]1(F)C[C@@]2(N)C[C@@]2(C)C1=S,14.9